Lowest calculated barriers found (gas phase, no zero-point energy; reactants and products apart; closed-shell steps only; ±0.6 kcal/mol)

reactant: C=C(C)C(=O)ONC
product: C=C(C)C(=O)O.C=N
barrier: 42.9 kcal/mol
reaction energy: -20.0 kcal/mol

* * *

reactant: OCC1=C=CC(F)OC1
product: C#CC(=C)CO.O=CF
barrier: 23.4 kcal/mol
reaction energy: -10.6 kcal/mol

reactant: OCC1=C=CC(F)OC1
product: C=O.OCC#C/C=C/F
barrier: 34.6 kcal/mol
reaction energy: 10.5 kcal/mol

reactant: OCC1=C=CC(F)OC1
product: O=C[C@H]1C=C[C@H](F)OC1
barrier: 36.8 kcal/mol
reaction energy: -50.4 kcal/mol

reactant: OCC1=C=CC(F)OC1
product: F.OCC1=C=C=COC1
barrier: 61.9 kcal/mol
reaction energy: 42.2 kcal/mol

* * *

reactant: CS/C=C/C=N\P(C)C
product: C=PC.CS/C=C/C=N
barrier: 57.0 kcal/mol
reaction energy: 30.9 kcal/mol

reactant: CS/C=C/C=N\P(C)C
product: CP(C)(C)=N/C=C/C=S
barrier: 58.1 kcal/mol
reaction energy: -10.0 kcal/mol

* * *

reactant: CC1=C(BS)C1.ClC1=N[C@H]2N[C@@H]12
product: CC1([NH+]2C3N=C(Cl)C32)C/C1=[BH-]\S
barrier: 22.5 kcal/mol
reaction energy: 14.4 kcal/mol